Calculated reaction energies (electronic energies, gas phase; reactants and products apart; closed-shell steps only; from a machine-learned potential)

# N=CC(O)(F)P.O=NC1C=CO1

| product | reaction energy (eV) |
|---|---|
| N[C@H](O/N=C1\C=CO1)[C@](O)(F)P | -1.50 ± 0.04 |
| N=C[C@](O)(F)P[C@H]1C[C@@H](N=O)O1 | -1.40 ± 0.04 |


# SC(Cl)(Cl)COC#CC#CCl

| product | reaction energy (eV) |
|---|---|
| ClC#CC1[C]OCC(Cl)(Cl)S1 | +0.57 ± 0.03 |
| Cl.S=C(Cl)COC#CC#CCl | +0.39 ± 0.03 |
| C=C(Cl)Cl.O=C=C(S)C#CCl | -0.39 ± 0.03 |
| COC#CC#CCl.S=C(Cl)Cl | +0.76 ± 0.03 |


# NC1=C(NCl)OCC1

| product | reaction energy (eV) |
|---|---|
| Cl.N=C1CCOC1=N | -1.02 ± 0.02 |


# C#CC(O)(ON)C(=C)ON

| product | reaction energy (eV) |
|---|---|
| C#C/C(O)=C(\C)ON.N=O | +0.97 ± 0.03 |
| C=C=C(O)C(=C)ON.N=O | +1.09 ± 0.09 |
| C#C.C=C(ON)C(=O)ON | -0.03 ± 0.03 |


# CSCC12CNC(=N1)CS2

| product | reaction energy (eV) |
|---|---|
| CSCC1=NC2(CS2)NC1 | -2.68 ± 0.03 |
| CSCC12CN=C(CS1)N2 | -1.07 ± 0.03 |


# C=C(C)C(=O)/C(=C/S)CC

| product | reaction energy (eV) |
|---|---|
| C=C(C)C(=O)C(C=S)CC | +0.13 ± 0.03 |
| C.C=C(C)C(=O)C(=C)C=S | +0.95 ± 0.03 |
| C#CC.CCC(=C=O)CS | +2.05 ± 0.03 |


# C/C=N\CON.NC1=C(O)C1Cl

| product | reaction energy (eV) |
|---|---|
| C[C@H](NCON)[C@@]1(N)C(=O)[C@@H]1Cl | -1.28 ± 0.04 |


# CC/C(P)=C(\C)OC=O

| product | reaction energy (eV) |
|---|---|
| C=O.CCC(=P)C(C)=O | +1.06 ± 0.03 |


# COC(=S)OC(C)C

| product | reaction energy (eV) |
|---|---|
| C=CC.COC(=O)S | +0.58 ± 0.02 |
| COC(=O)SC(C)C | -0.57 ± 0.02 |
| C=CC.COC(O)=S | +0.81 ± 0.02 |
| COC(C)C.O=C=S | -0.17 ± 0.02 |
| CC(C)=O.COC=S | +0.72 ± 0.02 |
| CC1CC(=S)O1.CO | +1.27 ± 0.02 |


# N[C@]1(O)CC=CN[C@@H]1F

| product | reaction energy (eV) |
|---|---|
| N.O=C1CC=CNC1F | +0.54 ± 0.03 |
| F.NC1(O)C=NC=CC1 | +0.78 ± 0.03 |
| N=C1CC=CNC1F.O | +0.65 ± 0.03 |
| C=CC=N.N/C(O)=C\F | +2.04 ± 0.03 |
| N[C@]12C[C@H](CN[C@@H]1F)O2 | +0.82 ± 0.03 |


# C#COC/N=C(\C=C)ON

| product | reaction energy (eV) |
|---|---|
| C=CC(C=C=O)(N=C)ON | -1.16 ± 0.03 |
| C#COC/C=C(\N=C)ON | +0.40 ± 0.03 |


# C#CC1(F)CC1.C/N=C\C1=CC1

| product | reaction energy (eV) |
|---|---|
| C=NC(/C=C/C1(F)CC1)C1=CC1 | -1.61 ± 0.04 |